Isomers by computed energy, kJ/mol (electronic energies, gas phase; best shapes found)

isomer,energy
NC(=O)CCCO,0
NC1(O)CCCO1,38 ± 2
N=C(O)CCCO,58 ± 2
N/C(O)=C/CCO,108 ± 2
N/C(O)=C\CCO,109 ± 2

isomer,energy
C[C@H]1C[C@@H](N)CN1N,0
CC(CC=N)N(C)N,60 ± 2
CC(C)N(N)CC=N,65 ± 2
C[C@H]1C[C@@H]([NH3+])[CH-]N1N,292 ± 2

isomer,energy
C=C(N=O)/C(CCC)=N/F,0
C[C@H]1C[C@@]12/C(=N\O)CN2F,42 ± 9
C=C1/C(=N\OCC)CN1F,47 ± 9
CCCC1=C(N=O)CN1F,73 ± 9
CCCC1=[N+](F)[CH-]/C1=N\O,208 ± 9

isomer,energy
C#Cc1cc(C(C)=O)no1,0
C#Cc1cc(CC=O)no1,28 ± 3
C#Cc1cc(C2CO2)no1,122 ± 3
C1=C=CC(C2CO2)=NOC=1,412 ± 3

isomer,energy
N=C=CC(=O)S,0
Sc1ccno1,49 ± 2
S=C1CC=NO1,74 ± 2

isomer,energy
CC/C=N/OCC(=N)CC,0
C/C=C1\CONC(CC)N1,8 ± 3
CC/C=N/O/C=C(/N)CC,20 ± 3
C/C=C/NOCC(=N)CC,58 ± 3

isomer,energy
C=C(CCC=O)NF,0
C/C(=C/CC=O)NF,5 ± 2
C=C(NF)C(C)C=O,5 ± 2
C/C(=C\CC=O)NF,7 ± 2
C=C(NF)[C@H]1C[C@H]1O,79 ± 2

isomer,energy
C=NC1=NC(=N)CC1,0
C=N/C=C/CNC#N,86 ± 2
C=CC(N=C)NC#N,95 ± 2
C=CC(N=C)N=C=N,109 ± 2
C=NC1(N=C=N)CC1,121 ± 2

isomer,energy
O=C1C[C@H](O)C=C[C@@H]1Cl,0
OC1=CC(O)(Cl)C=CC1,3 ± 3
OC1=C[C@H](O)C=C[C@@H]1Cl,25 ± 3
O=C1[C@H]2[C@H](O)[C@H]2C[C@@H]1Cl,53 ± 3
OC1=C(Cl)C[C@H]2[C@@H](O)[C@@H]12,74 ± 3
OC1=C[C@@H]2O[C@@H]2C[C@@H]1Cl,81 ± 3
O[C@H]1[C@@H]2O[C@@H]2C=C[C@@H]1Cl,100 ± 3

isomer,energy
CN(C)C(=O)C=C=N,0
CN(C)c1ccno1,59 ± 2
CN1CC12C=CNO2,247 ± 2